Lowest calculated barriers found (electronic energies, gas phase; reactants and products apart)

Reactant: CC(=O)N1CCN1
Product: C/C(O)=[N+]1\CC[N-]1
Barrier: 34.1 ± 0.5 kcal/mol
Reaction energy: 27.9 ± 0.5 kcal/mol

Reactant: CC(=O)N1CCN1
Product: C=N.C=NC(C)=O
Barrier: 49.4 ± 2.1 kcal/mol
Reaction energy: 0.0 ± 0.5 kcal/mol

Reactant: CC(=O)N1CCN1
Product: C=C(O)N1CCN1
Barrier: 68.4 ± 0.5 kcal/mol
Reaction energy: 21.2 ± 0.5 kcal/mol

Reactant: C=COC.O=C=O
Product: COC1CC(=O)O1
Barrier: 39.8 ± 0.3 kcal/mol
Reaction energy: 8.9 ± 0.3 kcal/mol

Reactant: C=COC.O=C=O
Product: CO/C=C\C(=O)O
Barrier: 64.5 ± 0.3 kcal/mol
Reaction energy: 6.1 ± 0.3 kcal/mol

Reactant: C=COC.O=C=O
Product: C=COC(=O)OC
Barrier: 70.1 ± 0.3 kcal/mol
Reaction energy: 5.0 ± 0.3 kcal/mol

Reactant: C=COC.O=C=O
Product: COC(=O)CC=O
Barrier: 79.5 ± 0.3 kcal/mol
Reaction energy: -1.0 ± 0.3 kcal/mol

Reactant: C=COC.O=C=O
Product: C=COCC(=O)O
Barrier: 85.8 ± 0.3 kcal/mol
Reaction energy: 7.5 ± 0.3 kcal/mol